[1,3] hydrogen shift: 5 computed examples (gas phase, no zero-point energy; closed-shell steps only; from a machine-learned potential, ±0.6 kcal/mol)

barrier, reaction energy in kcal/mol
C/N=C(/N)OC(C)C>>CNC(=N)OC(C)C  47  -5
CN/C(C)=C(\C)CCCl>>C/N=C(\C)C(C)CCCl  62  -4
CC1NOCSC1=O>>CC1=C(O)SCON1  70  17
C[C@H]1CCC(=O)[Si@@H]1C>>CC1CCC(O)=[Si]1C  73  31
C=C(CO)C(=N)C(C)=O>>C=C(O)C(=N)C(=C)CO  73  7